Isomers, calculated energies in kJ/mol (gas phase, electronic energies; best shapes found; ±2 kJ/mol)

isomer,energy
N/C=C1/OCC(=O)O1,0
NCC(=O)OC=C=O,43
N/C=C(/O)OC=C=O,167
NC[C]OC(=O)C=O,274

---

isomer,energy
CSC1=CPCC1(F)C(C)=O,0
CS[C@@]12CP1C[C@]2(F)C(C)=O,37
C/P=C\C(SC)=C(\F)C(C)=O,84